[R]C1C=COC=C1: calculated barriers against R (gas phase, no zero-point energy; closed-shell steps only; lowest routes found)

R = chloromethyl: ClCC1C=COC=C1 → ClCC1=C[C@H]2O[C@H]2C1

R,barrier / kcal/mol,reaction energy / kcal/mol
dihydroxyboryl,70.3 ± 2.1,+8.6 ± 0.7
ethynyl,72.9 ± 2.0,+6.7 ± 0.3
cyano,74.5 ± 2.1,+8.6 ± 0.6
methyl,75.9 ± 0.3,+9.9 ± 0.3
ethyl,76.2 ± 0.3,+10.0 ± 0.3
methoxymethyl,76.8 ± 0.4,+12.0 ± 0.4
fluoromethyl,77.7 ± 0.6,+11.7 ± 0.6
2-oxopropyl,77.7 ± 0.4,+10.9 ± 0.4
aminomethyl,78.2 ± 0.6,+11.9 ± 0.6
chloromethyl,79.1 ± 0.6,+11.4 ± 0.6
methylsulfonyl,83.3 ± 0.7,+16.2 ± 0.7
bromo,86.0 ± 0.5,+16.1 ± 0.5